[1,5] hydrogen shift, calculated reaction energy (electronic energies, gas phase; closed-shell steps only; machine-learned potential, ±0.6 kcal/mol)

reaction energy in kcal/mol
N=C=NP=O | N#C/N=P\O | +0.8
C=CC1=NCC(C#N)=N1 | C=CC1=NC(C#N)C=N1 | +3.5
CC/C(CO)=C(/SN)C(C)=O | C/C=C(CO)\C(SN)=C(\C)O | +3.2
CC1=C(P)CC=C1F | CC1=C(F)CC=C1P | +1.8
C=CC1=NCC(C#N)=N1 | C=Cc1nc(C#N)c[nH]1 | -18.2
C/C(O)=C(\Br)C#CCl | CC(=O)C(Br)=C=CCl | -10.8
C/N=C(/N)C1N=C1C | C=C1[N-]C1C(=[NH2+])NC | +24.1